[4+2] cycloaddition: 12 computed examples (gas phase, electronic energies; relative to separate molecules)

barrier, reaction energy in kJ/mol
Brc1ccco1.ClCOC1C=C1 → ClCO[C@@H]1[C@@H]2[C@H]1[C@@]1(Br)C=C[C@@H]2O1: 58 ± 4, -147 ± 4
C=C1CC1=S.NCC/N=N/N → NCCN1CC2=C(C2)SN1N: 63 ± 4, 30 ± 3
C=NC#CC=O.CC1C=C1OO → C[C@@H]1[C@@H]2C(C=O)=C=NC[C@]12OO: 66 ± 4, -265 ± 4
C=CC1=CNC1.C=CSC(=O)Cl → O=C(Cl)S[C@@H]1CC=C2CN[C@H]2C1: 86 ± 4, -180 ± 4
C=CC(=O)CN.O/C=C(/Cl)CO → NCC1=CC[C@@](Cl)(CO)[C@@H](O)O1: 89 ± 4, -146 ± 4
C=C=CC(C)S.CC/C=N/C=N → C=C1[C@@H](CC)N=CN[C@@H]1[C@@H](C)S: 97 ± 4, -211 ± 4
C#COCOC.C=C=NC#CC → C=C1N=C=C(C)C=C1OCOC: 100 ± 4, -266 ± 9
FC#CC#CN1NO1.N=CC(O)(F)P → O[C@@](F)(P)[C@H]1NC(N2NO2)=C=C=C1F: 105 ± 5, -93 ± 4
NOC(P)=C=S.Nc1conn1 → NO[C@@]1(P)C(=S)[C@H]2ON1N=C2N: 109 ± 4, -43 ± 4
CCSC(N)=S.N=C/C=C/ON → CCS[C@@]1(N)NC=C[C@@H](ON)S1: 133 ± 4, -45 ± 4
C#CC(=O)C=C.CSC(=O)C=O → C=CC1=C=COC(C=O)(SC)O1: 149 ± 4, 89 ± 4
C=C=C=C(N)Br.CC(F)CC=O → C[C@@H](F)C[C@@H]1OCC#C[C@@]1(N)Br: 162 ± 4, 60 ± 4